Calculated reaction energies (gas phase, electronic energies; products apart; ±2 kJ/mol)

Reactant: N#COC(=C=S)/N=C(/Br)CF
Product: N#CO/C(C=S)=N/C(Br)=C/F
Reaction energy: -43 kJ/mol

Reactant: CO/C(Br)=N/C(=O)Cl
Product: COC(Cl)(Br)N=C=O
Reaction energy: 17 kJ/mol

Reactant: CO/C(Br)=N/C(=O)Cl
Product: COC#N.O=C(Cl)Br
Reaction energy: 113 kJ/mol

Reactant: CO/C(Br)=N/C(=O)Cl
Product: CBr.O=C=NC(=O)Cl
Reaction energy: -22 kJ/mol

Reactant: COC(CO)OCN
Product: C=N.COC(O)CO
Reaction energy: 63 kJ/mol

Reactant: COC(CO)OCN
Product: CO/C=C\O.NCO
Reaction energy: 80 kJ/mol

Reactant: COC(CO)OCN
Product: CO/C=C/O.NCO
Reaction energy: 96 kJ/mol

Reactant: COC(CO)OCN
Product: C=O.COCC=O.N
Reaction energy: 123 kJ/mol

Reactant: COC(CO)OCN
Product: C=C(OC)OCN.O
Reaction energy: 35 kJ/mol

Reactant: B[C@@H](C=O)C1=C[C@@H](C)PC1
Product: B/C(=C\O)C1=CC(C)PC1
Reaction energy: -21 kJ/mol

Reactant: B[C@@H](C=O)C1=C[C@@H](C)PC1
Product: BC1=CO[C@H]2[C@@H](C)PC[C@@H]12
Reaction energy: -64 kJ/mol

Reactant: B[C@@H](C=O)C1=C[C@@H](C)PC1
Product: B[C@H]1CO[C@@H]2C1=CP[C@@H]2C
Reaction energy: 9 kJ/mol

Reactant: C=C[C@@](CC)(N=O)[C@@H](C)N
Product: C=C/C(CC)=N/O.C=CN
Reaction energy: -1 kJ/mol

Reactant: C=C[C@@](CC)(N=O)[C@@H](C)N
Product: C/C=C(\CC)N=O.CC=N
Reaction energy: 42 kJ/mol

Reactant: C=C[C@@](CC)(N=O)[C@@H](C)N
Product: C/C=C(\N=O)C(C)N.C=C
Reaction energy: 85 kJ/mol

Reactant: C=C[C@@](CC)(N=O)[C@@H](C)N
Product: C=CC(C=C)(CC)N=O.N
Reaction energy: 73 kJ/mol

Reactant: O=CC1=COBC1
Product: O=CC1=C[BH2-][O+]=C1
Reaction energy: 115 kJ/mol

Reactant: O=CC1=COBC1
Product: O/C=C1\C=[BH-][O+]=C1
Reaction energy: 129 kJ/mol

Reactant: O=CC1=COBC1
Product: O=CC1C=[BH-][O+]=C1
Reaction energy: 181 kJ/mol

Reactant: O=CC1=COBC1
Product: O=CC1[C]OBC1
Reaction energy: 243 kJ/mol